Computed reactions and their energies (gas phase, no zero-point energy; relative to separate molecules; ±0.6 kcal/mol)

reaction, reaction energy (kcal/mol)
C=[N+](C)[O-].O=C/C=C\O >> CN1C[C@H](C=O)[C@H](O)O1  -33.3
C=[N+](C)[O-].O=C/C=C\O >> CN1COC(/C=C\O)O1  -18.7
C=[N+](C)[O-].O=C/C=C\O >> CN1C[C@H](O)[C@H](C=O)O1  -25.2
C=[N+](C)[O-].O=C/C=C\O >> C=[N+]([O-])CC(O)/C=C\O  -18.6
C=[N+](C)[O-].O=C/C=C\O >> CN(O)CC(=O)/C=C\O  -35.1
C=[N+](C)[O-].O=C/C=C\O >> CN(O)C/C(O)=C/C=O  -32.1